Computed reactions, easiest found (gas phase, no zero-point energy; reactants and products apart; closed-shell steps only; machine-learned potential)

Start: CN1C(=S)COC1(O)O

| product | barrier (kcal/mol) | reaction energy (kcal/mol) |
|---|---|---|
| CN1C(=O)OCC1=S.O | 38.8 ± 0.6 | -5.1 ± 0.6 |
| CN(C(=O)O)C(=S)CO | 41.7 ± 0.6 | +0.3 ± 0.6 |
| CNC(=S)COC(=O)O | 45.0 ± 0.6 | -7.7 ± 0.6 |
| C/N=C(\S)COC(=O)O | 45.1 ± 0.6 | +4.9 ± 0.6 |
| CN1C(S)=COC1(O)O | 67.8 ± 0.6 | +22.0 ± 0.6 |

Start: CC=C=NC1(Br)OCCO1

| product | barrier (kcal/mol) | reaction energy (kcal/mol) |
|---|---|---|
| Br.CC#CN=C1OCCO1 | 24.2 ± 0.7 | +15.4 ± 0.7 |
| C/C=C1\N=C(Br)OCCO1 | 50.5 ± 0.7 | -8.9 ± 0.7 |

Start: O=C1OC[C@]12CC[C@H]2S

| product | barrier (kcal/mol) | reaction energy (kcal/mol) |
|---|---|---|
| C=C1CCC1S.O=C=O | 42.5 ± 0.6 | -12.5 ± 0.6 |
| O=C=C(CO)CCC=S | 45.0 ± 0.7 | +14.8 ± 0.6 |
| OC1=C(CCC=S)CO1 | 58.5 ± 0.7 | +28.7 ± 0.6 |
| C=O.O=C=C1CCC1S | 61.9 ± 0.6 | +40.7 ± 0.6 |
| O=C1OCC1CCC=S | 68.4 ± 0.7 | -2.9 ± 0.6 |
| CCC1(C=S)COC1=O | 68.7 ± 0.6 | -4.2 ± 0.6 |
| S[C@@H]1CC[C@]12CO2.[C-]#[O+] | 86.1 ± 0.6 | +26.9 ± 0.6 |

Start: C/C=N\O/C(=C\O)CC

| product | barrier (kcal/mol) | reaction energy (kcal/mol) |
|---|---|---|
| CCN1OC1(C=O)CC | 49.2 ± 0.7 | +7.3 ± 0.6 |

Start: C[BH2-]O/C(C)=[O+]\Cc1ccc(Cl)cc1

| product | barrier (kcal/mol) | reaction energy (kcal/mol) |
|---|---|---|
| CBOC(C)OCc1ccc(Cl)cc1 | 17.9 ± 1.0 | -25.6 ± 1.0 |
| BO[C@]1(C)OCC2=CC=C(Cl)[C@H](C)[C@@H]21 | 73.8 ± 2.2 | +1.1 ± 1.0 |

Start: CC1C(O)=C1S

| product | barrier (kcal/mol) | reaction energy (kcal/mol) |
|---|---|---|
| C/C=C(/O)[C]S | 17.7 ± 0.4 | +6.4 ± 0.4 |
| CCC(O)=C=S | 50.5 ± 0.5 | -25.1 ± 0.4 |
| CC1C(=O)C1=S.[H][H] | 50.8 ± 0.5 | +25.5 ± 0.4 |
| CC1=C(O)C1=S.[H][H] | 55.6 ± 0.4 | +12.7 ± 0.4 |
| CCC(S)=C=O | 58.7 ± 0.5 | -39.0 ± 0.4 |
| C[C@H]1C(=O)[C@H]1S | 69.0 ± 0.4 | -18.7 ± 0.4 |

Start: C=C=C(CCC)C(C)(C)PC

| product | barrier (kcal/mol) | reaction energy (kcal/mol) |
|---|---|---|
| C=CC(CCC)=C(C)C.C=P | 42.5 ± 0.8 | +14.8 ± 0.8 |
| C=CC.CC#CC(C)(C)PC | 57.9 ± 0.8 | +20.3 ± 0.8 |
| CPC(C)(C)C1=CCC(C)C1 | 104.9 ± 0.8 | -31.5 ± 0.8 |

Start: F[C@H](Cl)[C@@H](Br)[C@@H]1CC=C1S

| product | barrier (kcal/mol) | reaction energy (kcal/mol) |
|---|---|---|
| C=C/C(S)=C/[C@H](Br)[C@H](F)Cl | 34.8 ± 0.7 | -8.8 ± 0.7 |
| F[C@H](Cl)[C@@H](Br)[C@@H]1CCC1=S | 49.3 ± 0.7 | -6.5 ± 0.7 |
| F[C@H](Cl)[C@@H](Br)[C@@H]1C[C@H]1C=S | 57.0 ± 2.1 | -1.0 ± 0.7 |
| Cl.F/C=C(/Br)C1CC=C1S | 61.9 ± 0.7 | +19.8 ± 0.7 |
| Br.F/C(Cl)=C\C1CC=C1S | 64.9 ± 0.7 | +21.4 ± 0.7 |
| Br.FC(Cl)/C=C1/CC=C1S | 64.9 ± 0.7 | +18.9 ± 0.7 |
| F.SC1=CCC1/C(Br)=C/Cl | 68.1 ± 0.7 | +13.0 ± 0.7 |

Start: C#C[C@H](OC)[C@H](C)S

| product | barrier (kcal/mol) | reaction energy (kcal/mol) |
|---|---|---|
| C=C=CC(C)S.C=O | 49.3 ± 0.6 | +8.8 ± 0.6 |
| C#CCOC.CC=S | 101.1 ± 0.6 | +26.0 ± 0.6 |

Start: CNCO/C(O)=C(/C)OCS

| product | barrier (kcal/mol) | reaction energy (kcal/mol) |
|---|---|---|
| C=N.CC(C)(OCS)C(=O)O | 72.7 ± 0.8 | -17.7 ± 0.8 |

Start: CON1C=CO1.O=C1N=CCO1

| product | barrier (kcal/mol) | reaction energy (kcal/mol) |
|---|---|---|
| CON1CC(n2ccoc2=O)O1 | 29.6 ± 0.8 | -38.2 ± 0.8 |

Start: N#COC1=NS1.N=CC(N)S

| product | barrier (kcal/mol) | reaction energy (kcal/mol) |
|---|---|---|
| N=CC(S)NC(=N)OC1=NS1 | 29.4 ± 0.8 | -40.6 ± 0.8 |